Calculated reaction path (electronic energies, gas phase; from a machine-learned potential, ±0.6 kcal/mol)

CN=C=C(C)C(C)OO → C/N=C1\OO[C@H](C)[C@H]1C

Start (Å)
C -0.31 1.03 -3.12
N -1.16 0.64 -1.99
C -0.69 0.13 -0.99
C -0.30 -0.41 0.15
C -0.22 -1.90 0.33
C 0.11 0.50 1.28
C -0.51 0.12 2.61
O 1.52 0.42 1.52
O 2.19 1.02 0.39
H -0.48 2.08 -3.33
H 0.75 0.86 -2.93
H -0.62 0.46 -3.99
H -0.96 -2.25 1.04
H -0.38 -2.42 -0.61
H 0.77 -2.19 0.71
H -0.13 1.53 1.03
H -1.60 0.12 2.52
H -0.19 -0.88 2.91
H -0.21 0.83 3.38
H 2.18 0.29 -0.24

Saddle point (Å), 49.6 kcal/mol above the start
C -0.18 1.56 -3.10
N -0.43 0.71 -1.99
C -0.23 0.09 -1.03
C 0.12 -0.63 0.13
C -0.60 -1.95 0.34
C 0.27 0.40 1.30
C -0.24 -0.11 2.63
O 1.64 0.64 1.42
O 2.13 0.75 0.04
H -0.89 2.38 -3.09
H 0.83 1.94 -3.01
H -0.29 0.99 -4.02
H -1.65 -1.82 0.62
H -0.56 -2.57 -0.55
H -0.11 -2.50 1.14
H -0.25 1.33 1.03
H -1.31 -0.29 2.61
H 0.28 -1.02 2.92
H -0.03 0.65 3.39
H 1.27 -0.60 -0.13

Product (Å), -30.3 kcal/mol from the start
C 0.61 1.08 -3.01
N 0.14 0.05 -2.09
C 0.33 0.25 -0.87
C -0.06 -0.65 0.27
C -1.38 -1.36 0.05
C -0.02 0.34 1.42
C 0.28 -0.22 2.78
O 1.07 1.19 1.07
O 0.91 1.40 -0.37
H -0.02 1.97 -2.94
H 1.64 1.38 -2.81
H 0.55 0.70 -4.03
H -2.19 -0.64 -0.03
H -1.35 -1.93 -0.87
H -1.60 -2.04 0.87
H -0.95 0.93 1.43
H -0.53 -0.87 3.10
H 1.20 -0.80 2.76
H 0.39 0.58 3.51
H 0.75 -1.38 0.41

Changing bonds at start, saddle and product (Å; atoms numbered as listed): O9–H20 0.97, 1.61, 2.89; C3–O9 3.31, 2.67, 1.38; C4–H20 2.61, 1.18, 1.09